Calculated reaction path (electronic energies, gas phase; machine-learned potential, ±0.7 kcal/mol)

O=C1C=CCC(Br)C1=O → Br.O=C1C=CC=CC1=O (loss of hydrogen bromide)

14
reactant, positions in Å
O -0.835 -2.722 -0.126
C -0.408 -1.591 -0.099
C 0.933 -1.238 0.392
C 1.386 0.023 0.376
C 0.584 1.198 -0.095
C -0.913 0.936 -0.097
Br -1.601 0.916 1.735
C -1.248 -0.427 -0.657
O -2.087 -0.600 -1.501
H 1.546 -2.059 0.738
H 2.395 0.226 0.710
H 0.803 2.073 0.516
H 0.886 1.450 -1.118
H -1.479 1.700 -0.617

14
transition state, 55.7 kcal/mol above the reactant
O -0.867 -2.649 0.264
C -0.401 -1.555 0.051
C 1.006 -1.208 0.307
C 1.491 0.031 0.103
C 0.629 1.161 -0.260
C -0.710 0.914 -0.600
Br -1.553 0.968 1.918
C -1.254 -0.471 -0.623
O -2.236 -0.724 -1.278
H 1.638 -2.013 0.649
H 2.535 0.243 0.286
H -0.021 1.380 0.824
H 1.069 2.112 -0.528
H -1.363 1.700 -0.957

14
product, 12.0 kcal/mol relative to the reactant
O -0.838 -2.600 0.127
C -0.349 -1.510 -0.069
C 1.012 -1.158 0.366
C 1.524 0.057 0.101
C 0.763 1.082 -0.611
C -0.494 0.873 -1.041
Br -1.415 0.649 2.704
C -1.156 -0.424 -0.820
O -2.279 -0.657 -1.207
H 1.566 -1.918 0.898
H 2.526 0.305 0.422
H -1.083 1.529 1.646
H 1.245 2.033 -0.789
H -1.058 1.626 -1.574

Bond lengths, start to saddle to product (Å; atoms in order): C5-H12 1.09, 1.28, 2.95; C6-Br7 1.96, 2.66, 3.86; Br7-H12 2.93, 1.93, 1.42